Easiest calculated reactions found for CC[SiH2]Cl, by partner (electronic energies, gas phase; reactants and products apart)

| partner | products | barrier (kJ/mol) | reaction energy (kJ/mol) |
|---|---|---|---|
| nitrone | CC[SiH2]ON(C)CCl | 44 ± 2 | -59 ± 2 |
| methylborane | CBCl.CC[SiH3] | 57 ± 2 | -2 ± 2 |
| isoprene | C/C=C(/C)C[SiH](Cl)CC | 137 ± 3 | -134 ± 3 |
| water | CC[SiH](O)Cl.[H][H] | 142 ± 1 | -90 ± 1 |
| 1-methoxybutadiene | CC[SiH](Cl)C/C=C\COC | 144 ± 3 | -106 ± 3 |
| pyridine | CC[Si@H](Cl)[C@@H]1C=CCN=C1 | 176 ± 3 | -1 ± 3 |